Isomers, calculated energies in kJ/mol (gas phase, no zero-point energy; best shapes found; from a machine-learned potential, ±2 kJ/mol)

| isomer | energy |
|---|---|
| CNC(=O)C(C)OC | 0 |
| COC(C)C(=O)CN | 65 |
| COC(C)C(=N)CO | 80 |
| CO[C@H](C)[C@]1(O)CN1 | 142 |
| [CH2-]/[NH+]=C(\O)C(C)OC | 245 |

---

| isomer | energy |
|---|---|
| CN(N)C(=O)O | 0 |
| CO/C(O)=N/N | 83 |
| CN1NC1(O)O | 156 |
| C/N=C(\O)ON | 157 |

---

| isomer | energy |
|---|---|
| NSC=C1OCCO1 | 0 |
| NSC#COCCO | 160 |
| N=[S+]/[C-]=C/OCCO | 199 |
| NSC1[C]OCCO1 | 216 |

---

| isomer | energy |
|---|---|
| O=C1NSC=NO1 | 0 |
| O=C=NS/C=N\O | 10 |
| OC1=NSC=NO1 | 21 |
| O=C=NSCN=O | 88 |
| O=NC1SNC1=O | 124 |

---

| isomer | energy |
|---|---|
| CON(CO)C(=O)O | 0 |
| CO/N=C(\O)OCO | 69 |
| CON1COC1(O)O | 117 |

---

| isomer | energy |
|---|---|
| CC1C(=S)CNN1C | 0 |
| CCN1CC(=S)CN1 | 9 |
| C[C@H]1N2C[C@]1(S)CN2 | 74 |